[R]C=CC=O with formic acid (addition): computed barriers for 5 substituents R (electronic energies, gas phase; relative to separate molecules; lowest routes found; from a machine-learned potential)

R = tert-butyl: CC(C)(C)/C=C/C=O.O=CO → CC(C)(C)C/C=C\OC(=O)O

| R | barrier (kJ/mol) | reaction energy (kJ/mol) |
|---|---|---|
| tert-butyl | 197 ± 2 | -79 ± 2 |
| H | 198 ± 2 | -93 ± 1 |
| trifluoromethyl | 201 ± 3 | -105 ± 3 |
| cyclopropyl | 202 ± 2 | -75 ± 2 |
| propynyl | 206 ± 2 | -67 ± 2 |